Loss of hydrogen cyanide: 6 computed examples (electronic energies, gas phase; products apart; closed-shell steps only; machine-learned potential, ±3 kJ/mol)

(barrier, reaction energy; kJ/mol)
C=NN1C=CC1N>>C#N.NC1CC=N1  174  -80
C/C=C/C(C)(C=N)C[SiH3]>>C#N.CC/C=C(/C)C[SiH3]  183  31
CN([SiH3])C(C)(C)C#N>>C#N.C[C-](C)[N+](C)=[SiH2]  242  200
C=NO[SiH](C)C=C=CC>>C#N.CC=C=C[SiH](C)O  243  -128
CN([SiH3])C(C)(C)C#N>>C#N.C=[N+]([SiH3])[C-](C)C  250  237
C[C@]1(N)O[C@@H](F)CSN1C=N>>C#N.C[C@@]1(N)NSC[C@H](F)O1  275  40